Loss of methylamine: 12 computed examples (electronic energies, gas phase; products apart; closed-shell steps only; from a machine-learned potential, ±0.6 kcal/mol)

(reaction energy, barrier; kcal/mol)
C#CC(O)(COC)NC>>C#CC(=O)COC.CN  +13.0  37.2
CNC(C)(O)C(C)=S>>CC(=O)C(C)=S.CN  +11.4  37.8
CNC(=O)C(S)(CSO)SC>>CN.CSC1(S)CSOC1=O  +19.5  41.0
C=C(Br)CONC>>C=C(Br)C=O.CN  -26.7  58.1
CN[C@@H](N)C[C@H](C)S>>CC(S)CC=N.CN  +17.9  59.1
CNC/C(=C/O)CN>>C=C(C=O)CN.CN  +12.3  62.8
CNC(C)PN>>C=CPN.CN  +19.3  66.5
C/C=C(/CNC)OCO>>C=CC(=C)OCO.CN  +17.4  77.3
CC(NCN)/C(O)=C/N>>CC(=N)/C(O)=C/N.CN  +12.7  79.1
C=C(S)C(C)(O)CN>>C=C(S)C(C)=O.CN  +13.0  96.5
CCC(N)(CN)CN>>CCC(=N)CN.CN  +18.6  102.2
COC(C)C(=N)CN>>CN.COC(C)C#N  +10.8  102.7